Calculated start, saddle point and product (gas phase, no zero-point energy; ±0.5 kcal/mol)

CSC#CC1(C)CN1C → C=NCC(C)=C=CSC

Start (Å)
C 3.227 0.937 -1.807
S 2.926 1.549 -0.131
C 1.522 0.701 0.240
C 0.507 0.113 0.547
C -0.671 -0.648 0.888
C -0.440 -2.105 1.198
C -1.790 0.081 1.557
N -1.934 -0.364 0.181
C -1.917 0.691 -0.821
H 2.412 1.225 -2.463
H 4.150 1.407 -2.140
H 3.347 -0.141 -1.795
H -1.391 -2.584 1.419
H 0.227 -2.212 2.053
H 0.011 -2.606 0.342
H -1.655 1.143 1.726
H -2.386 -0.445 2.290
H -2.936 1.046 -0.955
H -1.277 1.536 -0.547
H -1.565 0.279 -1.765

Saddle point (Å), 33.5 kcal/mol above the start
C 2.359 1.273 -2.449
S 2.312 1.531 -0.663
C 1.166 0.351 -0.218
C 0.829 -0.434 0.730
C -0.292 -0.909 1.334
C -0.566 -2.354 1.607
C -1.331 0.114 1.685
N -1.771 -0.136 0.336
C -1.369 0.763 -0.600
H 1.370 1.410 -2.877
H 3.034 2.024 -2.854
H 2.736 0.280 -2.678
H -1.626 -2.556 1.475
H -0.294 -2.598 2.636
H 0.005 -2.994 0.940
H -0.945 1.113 1.890
H -2.051 -0.214 2.428
H -1.807 0.591 -1.579
H -1.294 1.812 -0.304
H -0.097 0.532 -0.819

Product (Å), -11.7 kcal/mol from the start
C 3.972 0.565 -1.543
S 2.810 1.116 -0.280
C 1.331 0.413 -0.932
C 0.396 -0.097 -0.170
C -0.538 -0.567 0.617
C -0.655 -2.023 0.971
C -1.558 0.372 1.219
N -2.900 -0.015 0.805
C -3.596 0.884 0.244
H 3.644 0.886 -2.529
H 4.926 1.035 -1.317
H 4.089 -0.516 -1.521
H -1.626 -2.404 0.658
H -0.589 -2.148 2.053
H 0.132 -2.605 0.500
H -1.322 1.407 0.952
H -1.515 0.272 2.306
H -4.602 0.643 -0.083
H -3.231 1.900 0.072
H 1.200 0.484 -2.007

Bond lengths, start to saddle to product (Å; atoms in order): C5-N8 1.48, 1.94, 2.43; C9-H20 1.09, 1.31, 5.31; C3-H20 3.70, 1.41, 1.08


O=C1CCNCN1 → OC1=NCNCC1 ([1,3] hydrogen shift)

Start (Å)
O -0.694 1.709 -2.067
C -0.461 0.962 -1.134
C 0.491 1.341 -0.019
C 0.959 0.150 0.801
N -0.215 -0.643 1.142
C -0.736 -1.272 -0.049
N -1.087 -0.241 -1.006
H -0.048 2.039 0.621
H 1.324 1.876 -0.472
H 1.693 -0.433 0.226
H 1.443 0.486 1.716
H 0.017 -1.358 1.818
H -1.635 -1.833 0.204
H -0.009 -1.965 -0.501
H -1.678 -0.488 -1.782

Saddle point (Å), 43.2 kcal/mol above the start
O -0.914 1.471 -2.061
C -0.472 0.834 -1.035
C 0.487 1.331 -0.014
C 0.966 0.140 0.811
N -0.197 -0.670 1.159
C -0.744 -1.343 -0.010
N -1.009 -0.353 -1.030
H -0.036 2.051 0.616
H 1.308 1.849 -0.507
H 1.707 -0.428 0.230
H 1.444 0.480 1.726
H 0.045 -1.358 1.858
H -1.673 -1.837 0.267
H -0.059 -2.097 -0.421
H -1.489 0.261 -2.095

Product (Å), 8.1 kcal/mol from the start
O -0.862 1.491 -2.026
C -0.545 0.640 -1.023
C 0.419 1.237 -0.045
C 0.976 0.132 0.835
N -0.154 -0.689 1.241
C -0.701 -1.397 0.095
N -1.050 -0.519 -1.003
H -0.115 1.972 0.557
H 1.200 1.760 -0.595
H 1.728 -0.441 0.272
H 1.459 0.547 1.717
H 0.117 -1.355 1.951
H -1.604 -1.919 0.410
H -0.005 -2.148 -0.307
H -1.495 1.018 -2.582

Changing bonds at start, saddle and product (Å; atoms numbered as listed): N7-H15 1.01, 1.32, 2.25; O1-H15 2.42, 1.34, 0.97


COC1(C)OC=CC=CO1 → C=C(OC)O/C=C\CC=O

Start (Å)
C -0.972 -2.491 0.842
O 0.301 -1.849 0.880
C 0.343 -0.594 0.339
C 1.767 -0.100 0.415
O -0.106 -0.721 -1.001
C -0.047 0.336 -1.853
C -0.203 1.633 -1.554
C -0.486 2.200 -0.254
C -0.633 1.541 0.906
O -0.533 0.204 1.122
H -1.268 -2.698 -0.183
H -0.842 -3.422 1.384
H -1.727 -1.881 1.332
H 2.393 -0.762 -0.174
H 1.849 0.914 0.036
H 2.082 -0.127 1.454
H 0.120 0.008 -2.869
H -0.126 2.314 -2.388
H -0.609 3.272 -0.194
H -0.882 2.063 1.818

Saddle point (Å), 43.5 kcal/mol above the start
C 0.126 -2.627 -1.018
O -0.137 -2.138 0.309
C -0.561 -0.900 0.428
C -0.481 -0.215 1.637
O -1.123 -0.395 -0.656
C -1.288 0.974 -0.784
C -0.501 1.959 -0.314
C 0.743 1.888 0.435
C 1.807 1.021 0.012
O 1.646 0.005 -0.660
H 0.808 -1.948 -1.520
H 0.580 -3.600 -0.868
H -0.802 -2.724 -1.573
H -1.335 0.422 1.842
H 0.327 0.860 1.347
H -0.103 -0.802 2.461
H -2.158 1.177 -1.385
H -0.901 2.945 -0.514
H 1.070 2.815 0.890
H 2.802 1.255 0.426

Product (Å), 21.6 kcal/mol from the start
C 0.213 -2.600 -0.909
O -0.195 -2.229 0.412
C -0.687 -0.995 0.596
C -0.792 -0.456 1.812
O -1.132 -0.448 -0.568
C -1.332 0.901 -0.705
C -0.545 1.912 -0.333
C 0.769 1.879 0.375
C 1.822 0.981 -0.217
O 1.704 0.334 -1.227
H 0.901 -1.870 -1.326
H 0.706 -3.558 -0.786
H -0.649 -2.709 -1.563
H -1.298 0.484 1.952
H 0.660 1.558 1.417
H -0.423 -1.012 2.657
H -2.239 1.091 -1.259
H -0.932 2.884 -0.607
H 1.205 2.881 0.412
H 2.764 0.951 0.359

Bond lengths, start to saddle to product (Å; atoms in order): C3-O10 1.42, 2.62, 3.29; C4-H15 1.09, 1.38, 2.51; C8-H15 2.68, 1.44, 1.10